Computed reactions, easiest found (gas phase, no zero-point energy; relative to separate molecules; products apart, ions in contact; closed-shell steps only; from a machine-learned potential)

reactant: CC1=C(C)NPC(C)(N)C1
product: CC1=C(C)N[P-]C(C)([NH3+])C1
barrier: 66.0 ± 0.7 kcal/mol
reaction energy: 40.8 ± 0.7 kcal/mol

reactant: CC1=C(C)NPC(C)(N)C1
product: CC(=N)C/C(C)=C(/C)NP
barrier: 71.0 ± 2.1 kcal/mol
reaction energy: 18.6 ± 0.7 kcal/mol

reactant: CC1=C(C)NPC(C)(N)C1
product: CC1=CC(C)=C(C)NP1.N
barrier: 76.8 ± 0.7 kcal/mol
reaction energy: 10.8 ± 0.7 kcal/mol

* * *

reactant: FC(F)c1cnc[nH]1
product: FC(F)C1=NCN=C1
barrier: 53.3 ± 0.6 kcal/mol
reaction energy: 16.8 ± 0.6 kcal/mol

reactant: FC(F)c1cnc[nH]1
product: FC(F)C1C=NC=N1
barrier: 55.1 ± 0.6 kcal/mol
reaction energy: 17.5 ± 0.6 kcal/mol

reactant: FC(F)c1cnc[nH]1
product: F.F/C=C1/C=NC=N1
barrier: 59.1 ± 0.6 kcal/mol
reaction energy: 32.8 ± 0.6 kcal/mol

* * *

reactant: CC1(C)OC1(N)Cl
product: CC1(C)OC1=N.Cl
barrier: 23.8 ± 0.5 kcal/mol
reaction energy: 16.6 ± 0.5 kcal/mol

reactant: CC1(C)OC1(N)Cl
product: CC(C)(O)C(=N)Cl
barrier: 32.7 ± 0.5 kcal/mol
reaction energy: -15.9 ± 0.5 kcal/mol

reactant: CC1(C)OC1(N)Cl
product: CC(C)(N)C(=O)Cl
barrier: 41.2 ± 0.5 kcal/mol
reaction energy: -24.0 ± 0.5 kcal/mol

* * *

reactant: CN(C)C(=S)NCl
product: CN(C)/C(S)=N\Cl
barrier: 31.9 ± 0.5 kcal/mol
reaction energy: 11.3 ± 0.5 kcal/mol

reactant: CN(C)C(=S)NCl
product: C[NH+](C)/C([S-])=N/Cl
barrier: 36.4 ± 0.5 kcal/mol
reaction energy: 14.2 ± 0.5 kcal/mol

reactant: CN(C)C(=S)NCl
product: C/N=C(\NCl)SC
barrier: 71.7 ± 0.5 kcal/mol
reaction energy: 9.4 ± 0.5 kcal/mol

* * *

reactant: CC/C=N/C(C)(N)N
product: CC/C=N/C(C)=N.N
barrier: 59.9 ± 0.6 kcal/mol
reaction energy: 9.7 ± 0.6 kcal/mol

reactant: CC/C=N/C(C)(N)N
product: C=C(N)/N=C/CC.N
barrier: 66.7 ± 0.6 kcal/mol
reaction energy: 15.4 ± 0.6 kcal/mol

reactant: CC/C=N/C(C)(N)N
product: C/C=C/NC(C)(N)N
barrier: 68.6 ± 0.6 kcal/mol
reaction energy: 2.7 ± 0.6 kcal/mol

reactant: CC/C=N/C(C)(N)N
product: C/C=C\N=C(\C)N.N
barrier: 70.6 ± 0.6 kcal/mol
reaction energy: 7.2 ± 0.6 kcal/mol

reactant: CC/C=N/C(C)(N)N
product: CCC#N.C[C-](N)[NH3+]
barrier: 85.8 ± 0.6 kcal/mol
reaction energy: 65.8 ± 0.6 kcal/mol

reactant: CC/C=N/C(C)(N)N
product: CCC(C)N=C(N)N
barrier: 85.8 ± 0.6 kcal/mol
reaction energy: -12.4 ± 0.6 kcal/mol

reactant: CC/C=N/C(C)(N)N
product: CCCN1NC1(C)N
barrier: 90.9 ± 2.1 kcal/mol
reaction energy: 32.4 ± 0.6 kcal/mol

* * *

reactant: C[C@@]12SSN[C@@H]1S2
product: CC1(C=N)SS1=S
barrier: 41.0 ± 2.1 kcal/mol
reaction energy: 3.9 ± 0.5 kcal/mol

reactant: C[C@@]12SSN[C@@H]1S2
product: CC1SSNC1=S
barrier: 42.7 ± 0.5 kcal/mol
reaction energy: -11.7 ± 0.5 kcal/mol

reactant: C[C@@]12SSN[C@@H]1S2
product: CC1(S)C=NSS1
barrier: 54.8 ± 0.6 kcal/mol
reaction energy: -8.2 ± 0.5 kcal/mol

reactant: C[C@@]12SSN[C@@H]1S2
product: C[C@]1(S)S[C@H]1N=S
barrier: 57.2 ± 0.5 kcal/mol
reaction energy: 30.4 ± 2.1 kcal/mol

* * *

reactant: CN/C(Br)=C(/N)C(=O)F
product: C/N=C(Br)/C(N)=C(\O)F
barrier: 12.2 ± 0.6 kcal/mol
reaction energy: 11.2 ± 0.6 kcal/mol

reactant: CN/C(Br)=C(/N)C(=O)F
product: C/N=C(\Br)C(N)=C=O.F
barrier: 27.4 ± 0.6 kcal/mol
reaction energy: 26.8 ± 0.6 kcal/mol

reactant: CN/C(Br)=C(/N)C(=O)F
product: C[NH+]=C=C(N)C(=O)F.[Br-]
barrier: 35.0 ± 0.7 kcal/mol
reaction energy: 29.1 ± 0.7 kcal/mol

reactant: CN/C(Br)=C(/N)C(=O)F
product: N/C(=C(/O)F)C1(Br)CN1
barrier: 84.7 ± 0.7 kcal/mol
reaction energy: 36.6 ± 0.6 kcal/mol

* * *

reactant: C/C=C/C(C)=C=C(N)CON
product: CC1=CC(C)/C1=C(/N)CON
barrier: 36.7 ± 0.8 kcal/mol
reaction energy: -5.4 ± 0.8 kcal/mol

* * *

reactant: CC1(Br)N=C1N.OCN=C=S
product: CC1=NC1(N)N(CO)C(=S)Br
barrier: 30.4 ± 0.8 kcal/mol
reaction energy: -8.6 ± 0.8 kcal/mol

reactant: CC1(Br)N=C1N.OCN=C=S
product: CC1(Br)N=C1NC(=S)NCO
barrier: 40.5 ± 0.8 kcal/mol
reaction energy: -23.8 ± 0.8 kcal/mol

* * *

reactant: CN[C@@]1(O)C[C@H](O)C(=S)O1
product: CN.O=C1CC(O)C(=S)O1
barrier: 37.5 ± 0.7 kcal/mol
reaction energy: 11.0 ± 0.7 kcal/mol

reactant: CN[C@@]1(O)C[C@H](O)C(=S)O1
product: CN[C@@]1(O)C[C@@H]2O[C@]2(S)O1
barrier: 52.9 ± 0.7 kcal/mol
reaction energy: 23.0 ± 0.7 kcal/mol

* * *

reactant: C=NN(C)C(=C)PSC
product: C#N.C/N=C(\C)PSC
barrier: 42.0 ± 0.7 kcal/mol
reaction energy: -16.4 ± 0.6 kcal/mol

reactant: C=NN(C)C(=C)PSC
product: C=NN(C)C(C)=P.C=S
barrier: 45.2 ± 0.6 kcal/mol
reaction energy: 39.6 ± 0.6 kcal/mol

reactant: C=NN(C)C(=C)PSC
product: C#CPSC.C/N=N/C
barrier: 68.2 ± 0.7 kcal/mol
reaction energy: 32.5 ± 0.6 kcal/mol

* * *

reactant: COC1=C(C)NC(CC=N)S1
product: CO/C([S-])=C(C)/[NH+]=C\CC=N
barrier: 24.7 ± 0.8 kcal/mol
reaction energy: 10.8 ± 0.8 kcal/mol

reactant: COC1=C(C)NC(CC=N)S1
product: C=CN.COc1scnc1C
barrier: 39.9 ± 0.8 kcal/mol
reaction energy: 2.0 ± 0.8 kcal/mol

reactant: COC1=C(C)NC(CC=N)S1
product: COC1=C(C)N2[C@H](C[C@@H]2N)S1
barrier: 65.0 ± 0.8 kcal/mol
reaction energy: 7.0 ± 0.8 kcal/mol

reactant: COC1=C(C)NC(CC=N)S1
product: COC1=C(C)NC(/C=C\N)S1
barrier: 66.8 ± 0.8 kcal/mol
reaction energy: 2.9 ± 0.8 kcal/mol